Computed reactions, easiest found (gas phase, no zero-point energy; products apart; closed-shell steps only)

C/C=C(\C#COC)SCOC
  CCC1=C=C(OC)COCS1   ΔE -86 ± 3 kJ/mol, Ea = 330 ± 3 kJ/mol

C=C=C(C)C(=N)Br
  CC#CC.N#CBr   ΔE +73 ± 2 kJ/mol, Ea = 209 ± 2 kJ/mol
  C=C=C(C)/C=N\Br   ΔE +91 ± 2 kJ/mol, Ea = 351 ± 2 kJ/mol
  C#C/C(C)=C(/N)Br   ΔE +18 ± 2 kJ/mol, Ea = 370 ± 2 kJ/mol  ([1,5] hydrogen shift)
  CC1=CCN=C1Br   ΔE -127 ± 2 kJ/mol, Ea = 424 ± 2 kJ/mol

CCC(C)/C(Cl)=C(\C)CO
  C=C(C)[C@](O)(Cl)[C@@H](C)CC   ΔE -22 ± 3 kJ/mol, Ea = 289 ± 3 kJ/mol  ([1,3] shift of a group)
  C=C(CO)/C(Cl)=C/C.CC   ΔE +87 ± 3 kJ/mol, Ea = 317 ± 9 kJ/mol  (loss of ethane)
  C.C=C(CO)/C(Cl)=C/CC   ΔE +79 ± 3 kJ/mol, Ea = 337 ± 9 kJ/mol  (loss of methane)
  C[C@H]1CC[C@@](C)(CO)[C@@H]1Cl   ΔE -72 ± 3 kJ/mol, Ea = 465 ± 3 kJ/mol

PN1COCC1=S
  C=O.P/N=C1/CS1   ΔE +177 ± 2 kJ/mol, Ea = 239 ± 2 kJ/mol  (loss of formaldehyde)
  PN1CO[C@H]2S[C@H]21   ΔE +66 ± 2 kJ/mol, Ea = 268 ± 2 kJ/mol
  C=NC(=S)COP   ΔE +80 ± 2 kJ/mol, Ea = 279 ± 2 kJ/mol
  PN1COC=C1S   ΔE +84 ± 2 kJ/mol, Ea = 285 ± 2 kJ/mol  ([1,3] hydrogen shift)
  COCC(=S)N=P   ΔE +112 ± 2 kJ/mol, Ea = 329 ± 2 kJ/mol
  P/N=C/OCC=S   ΔE +85 ± 2 kJ/mol, Ea = 342 ± 2 kJ/mol
  C=C(S)N(P)C=O   ΔE +11 ± 2 kJ/mol, Ea = 343 ± 2 kJ/mol
  P.S=C1COC=N1   ΔE +88 ± 2 kJ/mol, Ea = 361 ± 2 kJ/mol

CC=C=C(N)C(N)Cl
  CC=C=C(N)C=N.Cl   ΔE +56 ± 2 kJ/mol, Ea = 109 ± 2 kJ/mol  (loss of hydrogen chloride)
  CCC#CN.N=CCl   ΔE +113 ± 2 kJ/mol, Ea = 244 ± 2 kJ/mol

C=C1OC(O)N(O)CN1CC
  CCN(CN(O)C=O)C(C)=O   ΔE -150 ± 3 kJ/mol, Ea = 126 ± 3 kJ/mol
  C=C(O)N(CC)CN(O)C=O   ΔE -33 ± 3 kJ/mol, Ea = 162 ± 3 kJ/mol
  C=C1OC(O)=NCN1CC.O   ΔE -155 ± 3 kJ/mol, Ea = 282 ± 3 kJ/mol  (loss of water)

O=S(=O)(Cl)C[SiH3]
  C=S(=O)(Cl)O[SiH3]   ΔE +97 ± 2 kJ/mol, Ea = 143 ± 2 kJ/mol  ([1,3] shift of a group)
  O=S(O)(Cl)=C[SiH3]   ΔE +160 ± 2 kJ/mol, Ea = 262 ± 2 kJ/mol  ([1,3] hydrogen shift)
  O=S(=O)([SiH3])CCl   ΔE +56 ± 2 kJ/mol, Ea = 351 ± 2 kJ/mol
  O=[SH](=O)C([SiH3])Cl   ΔE +72 ± 2 kJ/mol, Ea = 366 ± 2 kJ/mol

S=CC1=CCNCC1
  S/C=C1\C=CNCC1   ΔE -18 ± 2 kJ/mol, Ea = 238 ± 2 kJ/mol  ([1,5] hydrogen shift)
  C=NCCC(=C)C=S   ΔE +78 ± 2 kJ/mol, Ea = 317 ± 2 kJ/mol